[R]CC(=O)OCCl ([1,3] hydrogen shift): computed barriers for 6 substituents R (gas phase, electronic energies; closed-shell steps only; lowest routes found; machine-learned potential)

R = methylsulfinyl: CS(=O)CC(=O)OCCl → CS(=O)/C=C(\O)OCCl

| R | barrier (kcal/mol) | reaction energy (kcal/mol) |
|---|---|---|
| dimethoxyphosphoryloxy | 54.4 ± 0.9 | 19.4 ± 0.9 |
| silyl | 66.7 ± 0.5 | 20.9 ± 0.5 |
| dimethylphosphoryl | 69.9 ± 0.7 | 25.9 ± 0.7 |
| methylsulfinyl | 70.9 ± 0.6 | 13.1 ± 0.6 |
| H | 75.8 ± 0.4 | 25.9 ± 0.4 |
| tert-butyl | 79.3 ± 0.7 | 27.5 ± 0.7 |